Computed reactions, easiest found (gas phase, electronic energies; products apart; ±0.5 kcal/mol)

CC(C)CC(=O)C(=O)O
* CC(C)CC1(O)OC1=O, barrier 35 kcal/mol   ΔE 29 kcal/mol
* CC(C)/C=C1/OC1(O)O, barrier 66 kcal/mol   ΔE 49 kcal/mol
* CC(C)C.O=C=O.[C-]#[O+], barrier 69 kcal/mol   ΔE -5 kcal/mol
* CC(C)/C=C(/O)C(=O)O, barrier 74 kcal/mol   ΔE 7 kcal/mol  ([1,3] hydrogen shift)
* CC(C)/C=C(\O)C(=O)O, barrier 78 kcal/mol   ΔE 3 kcal/mol  ([1,3] hydrogen shift)
* CC1CC(=O)C(O)(O)C1, barrier 88 kcal/mol   ΔE 6 kcal/mol
* CC(C)C=C=O.O=CO, barrier 89 kcal/mol   ΔE 29 kcal/mol  (loss of formic acid)